Calculated barriers for different R in [R]C=CO (loss of water) (gas phase, no zero-point energy; products apart; closed-shell steps only; lowest routes found; from a machine-learned potential, ±0.5 kcal/mol)

R = isopropenyl: C=C(C)/C=C/O → C#CC(=C)C.O

| R | barrier (kcal/mol) | reaction energy (kcal/mol) |
|---|---|---|
| methylthio | 77 | +28 |
| dimethylamino | 77 | +28 |
| trimethylsilyl | 78 | +22 |
| bromo | 80 | +34 |
| dihydroxyboryl | 80 | +27 |
| 2-furyl | 81 | +31 |
| tert-butyl | 83 | +26 |
| isopropyl | 83 | +26 |
| difluoromethyl | 83 | +35 |
| ethyl | 84 | +26 |
| methyl | 84 | +26 |
| allyl | 84 | +27 |
| H | 84 | +30 |
| isopropenyl | 84 | +29 |